Addition, calculated (electronic energies, gas phase; relative to separate molecules; closed-shell steps only)

barrier in kcal/mol
C1=CCC=C1.CC(=O)OCC#N | CC(=O)O[C@H](C#N)[C@@H]1C=CCC1 | 52.7 ± 0.8
N#CCc1ccc(C(F)(F)F)cc1.O=CO | N=C(Cc1ccc(C(F)(F)F)cc1)OC=O | 22.0 ± 1.1
C1=NPCO1.FC(=S)OCCl | FC(OCCl)SP1COC=N1 | 44.2 ± 0.8
C=CN(C)C.N#CCS | CN(C)CCSCC#N | 57.5 ± 0.6
C=P.N#CCCc1ccccc1 | C=P[C@H]1C=CC=C[C@@H]1CCC#N | 90.4 ± 0.8
CC(=O)CC#N.c1ccoc1 | CC(=O)C=C=NC1CC=CO1 | 44.6 ± 0.8
C=CO.CC(=O)CC#N | CC(O)(CC#N)CC=O | 14.6 ± 0.6
CCC#N.c1ccoc1 | CC=C=NC1C=COC1 | 52.3 ± 0.6
C=COC.COCC#N | COC=C=NCCOC | 53.5 ± 0.7
N#CCCCl.O=CO | N=C(CCCl)OC=O | 22.7 ± 0.6
N#CCCF.c1cc[nH]c1 | FCC=C=NC1C=CNC1 | 51.9 ± 0.7
CC(=O)O.N#CCOC(F)(F)F | C=C(O)OC(=N)COC(F)(F)F | 45.4 ± 0.8
CCO.N#CCc1ccc(F)cc1 | CCOC(=N)Cc1ccc(F)cc1 | 51.8 ± 0.9
C=CO.COC(=O)CC#N | COC(O)(CC#N)CC=O | 22.1 ± 0.7
C=P.N#CCc1ccco1 | C=PC1CC=C(CC#N)O1 | 34.9 ± 0.7
C=P.N#CCCc1ccccc1 | CPN=C=CCc1ccccc1 | 26.9 ± 0.8
COCCC#N.Oc1ccccc1 | COC[C@H](C#N)[C@@H]1C=C[C@@H](O)C=C1 | 77.2 ± 0.9
N#CC[SiH3].c1cc[nH]c1 | N=C(C[SiH3])C1C=CN=C1 | 47.7 ± 0.6
CBC.CC(C)CC#N | C[BH-](C)[NH+]=C=CC(C)C | 90.1 ± 0.6
C=P.N#CCc1ccc(N)cc1 | CPC1C=C(CC#N)C=CC1=N | 28.7 ± 0.8
N#CCC1CC1.Oc1ccccc1 | N=C(CC1CC1)C1C=CC=CC1=O | 31.7 ± 0.9
CC(=O)Cl.NC#CCCCl | CC(O)(Cl)C(=C=N)CCCl | 23.7 ± 0.7
C1=CCC=C1.CSCC#N | CS[C@H](C#N)[C@H]1C=CCC1 | 43.1 ± 2.1
CC(=O)O.N#CCc1ccco1 | C=C(O)OC(=N)Cc1ccco1 | 46.0 ± 0.8
C/C=C1/CN1S.CN1C(=O)C1=S | C/C=C1/CN1SC1(O)C(=S)N1C | 36.1 ± 0.9